Calculated reactions, lowest barriers found (gas phase, no zero-point energy; relative to the pair in contact; products in contact; from a machine-learned potential)

reactant: C#N.C=[OH+]
product: C#[N+]CO
reaction energy: 2.3 ± 0.3 kcal/mol
barrier: 12.6 ± 0.3 kcal/mol

reactant: C=[OH+].N#Cc1ccc(C(F)(F)F)cc1
product: N#Cc1ccc([C+](F)F)cc1.OCF
reaction energy: -1.9 ± 1.0 kcal/mol
barrier: 6.1 ± 1.0 kcal/mol